Substituent effects on [R]CC(=O)SC with 1,3-butadiene (addition), calculated (gas phase, electronic energies; relative to separate molecules; closed-shell steps only; lowest routes found; from a machine-learned potential, ±0.04 eV)

R = methylsulfonyl: C=CC=C.CSC(=O)CS(C)(=O)=O → C=C=CCC(O)(CS(C)(=O)=O)SC

| R | barrier (eV) | reaction energy (eV) |
|---|---|---|
| methylsulfonyl | 2.49 | +0.34 |
| phenoxy | 2.33 | +0.39 |
| methylsulfinyl | 2.26 | +0.39 |
| vinyl | 2.30 | +0.41 |
| H | 2.25 | +0.44 |